[R]CC(=O)Cl with formic acid (addition): computed barriers against R (gas phase, electronic energies; relative to separate molecules; lowest routes found; ±0.7 kcal/mol)

R = cyanomethyl: N#CCCC(=O)Cl.O=CO → N#CCCC(O)(Cl)OC=O

| R | barrier (kcal/mol) | reaction energy (kcal/mol) |
|---|---|---|
| chloromethyl | 15 | -2 |
| hydroxy | 14 | -3 |
| cyanomethyl | 16 | -1 |
| allyl | 17 | -2 |
| acetoxy | 16 | -1 |